Loss of water, calculated (gas phase, no zero-point energy; closed-shell steps only; ±0.6 kcal/mol)

barrier in kcal/mol
CC1(O)C=CCC1>>CC1=CCC=C1.O  64
CC(=O)NC[C@H](O)[C@@H](O)S>>CC(=O)NCC(O)C=S.O  46
CC(C)C[C@H](O)[C@@H](O)C1CC1>>CC(C)C/C=C(/O)C1CC1.O  78
OCC[C@H](O)[C@H](O)CCl>>O.OCC/C=C(\O)CCl  79
CC(=O)CC[C@H](O)[C@@H](O)CN>>CC(=O)CC/C=C(/O)CN.O  80
C=C=CC(O)CP>>C=C=C=CCP.O  72